Loss of hydrogen sulfide, calculated (electronic energies, gas phase; products apart; closed-shell steps only)

(reaction energy, barrier; kcal/mol)
SN1C=CNC=C1 | S.c1cnccn1 | -23.2 ± 0.5 | 30.9 ± 2.1
N=C=C(O)CS | C=C(O)C#N.S | -10.0 ± 0.4 | 43.6 ± 0.5
C=C=C1N=NCC1(O)S | C=C=C1N=NCC1=O.S | +8.7 ± 0.6 | 46.6 ± 0.6
CC(C)(N)C(O)C(=N)S | CC(C)(N)C(O)C#N.S | +6.2 ± 0.6 | 54.1 ± 0.6
C[C@H]1SC[C@]1(F)S | CC1=C(F)CS1.S | +21.7 ± 0.5 | 74.2 ± 2.1
C[C@H]1SC[C@]1(F)S | CC1SC=C1F.S | +24.6 ± 0.5 | 74.4 ± 2.1